[1,3] shift of a group, calculated (electronic energies, gas phase; closed-shell steps only; ±0.6 kcal/mol)

(barrier, reaction energy; kcal/mol)
CN(CCCO)[N+](=O)[O-] | C/N=[N+](\[O-])OCCCO | 70 | 14
C#CCN(C)[N+](=O)[O-] | C#CC/N=[N+](\[O-])OC | 70 | 14
C=N[C@H]1[C@@H](C)[C@H]1F | C[C@@H]1CN=C[C@@H]1F | 42 | -32
CC(=O)[O+]1CC1C | CC1=[O+]CC(C)O1 | 22 | -39
C=CCCN(C)[N+](=O)[O-] | C=CCCO/[N+]([O-])=N/C | 68 | 12
CCC/N=C/OC | CCCN(C)C=O | 56 | -18
N#Cc1ccc(C[S-])cc1 | N#CC1=C/C=[C-]/CS/C=C\1 | 109 | 97
CCCC(=S)N(S)PC | CCC/C(=N\PC)SS | 31 | -8
CC(C)=NP(O)O | CC(C)(O)/N=P\O | 51 | 16
CN(CCN)[N+](=O)[O-] | CO/[N+]([O-])=N/CCN | 71 | 13